Loss of ammonia, calculated reaction energy and barrier (gas phase, electronic energies; products apart; closed-shell steps only; ±2 kJ/mol)

reaction energy, barrier in kJ/mol
N/C(O)=N/C(N)CO>>N.NC(=O)/N=C/CO  +34  58
CCC1=C(C)C1(C)SCCN>>C=CSC1(C)C(C)=C1CC.N  +62  284
NNC/C(CF)=N/O>>N.N=C/C(CF)=N/O  -46  292
C=C=C(C(C)C)C(C)CN>>C=C=C(C(=C)C)C(C)C.N  +40  289
CO/C=C(O)/C=N/N>>CO/C=C(\O)C#N.N  -56  270
COCC1=C(O)N[C@@H](N)[C@@H]1C>>COCC1=C(O)N=CC1C.N  +51  198
C[C@@H](N)[C@H](N)CO>>C/C(N)=C\CO.N  +61  350
N/C(O)=N/C(N)CO>>N.NC(=O)/N=C\CO  +47  87
CP(F)CSN>>CP(F)C=S.N  +47  209
C=C(OC#N)C(N)(O)CO>>C=C(OC#N)C(=O)CO.N  +60  175
C[C@@H](N)C[C@@H](P)OCN>>C/C=C/C(P)OCN.N  +68  296
C[C@@H](N)CO[C@@H](C)S>>C/C=C/OC(C)S.N  +65  310